Easiest calculated reactions found for O=C=CC(=O)O, by partner (electronic energies, gas phase; relative to separate molecules)

| partner | products | barrier (kcal/mol) | reaction energy (kcal/mol) |
|---|---|---|---|
| hydrogen fluoride | O=C(F)C=C(O)O | -0.1 ± 0.5 | -17.3 ± 0.5 |
| water | O=C(O)C=C(O)O | 0.8 ± 0.3 | -23.9 ± 0.3 |
| methanethiol | CSC(=O)C=C(O)O | 5.8 ± 0.6 | -22.7 ± 0.6 |
| nitrone | CN1CC(C(=O)O)C(=O)O1 | 6.4 ± 0.7 | -44.5 ± 0.7 |
| vinyl alcohol | O=CC/C(O)=C\C(=O)O | 7.7 ± 0.4 | -27.3 ± 0.4 |
| formic acid | O=CO/C(O)=C/C(=O)O | 11.4 ± 0.4 | -13.5 ± 0.4 |
| ozone | O=C(O)C1OOOC1=O | 11.5 ± 0.4 | -57.1 ± 0.6 |
| silane | O=C/C=C(/O)O[SiH3] | 13.7 ± 0.5 | -27.5 ± 0.5 |
| 2-methoxybutadiene | C=CC1(OC)CC(=O)C=C(O)O1 | 18.4 ± 0.5 | -17.8 ± 0.5 |
| boron trifluoride | O=C(O)C(B(F)F)C(=O)F | 23.6 ± 0.7 | 10.3 ± 0.7 |
| formonitrile oxide | O=C(O)C1ON=CC1=O | 24.6 ± 0.6 | -37.2 ± 0.7 |
| phenol | O=C(O)CC(=O)C1C=CC=CC1=O | 36.3 ± 0.5 | -4.0 ± 0.5 |